Easiest computed reactions found for CCO[N+](=O)[O-], by partner (gas phase, no zero-point energy; relative to separate molecules; products apart, ions in contact; closed-shell steps only; ±2 kJ/mol)

barrier and reaction energy in kJ/mol
silane → CCO[SiH3].O=[NH+][O-]   192   -214
ammonia → CCO.N[N+](=O)[O-]   198   -33
methylamine → CCO.CN[N+](=O)[O-]   158   -60
methyl vinyl ether → CCON1OCC(OC)O1   124   -41
hydroxyborane → CCOBO.O=[NH+][O-]   114   -268
hydrogen fluoride → CCO[N+](=O)O.[F-]   199   194